Reactions found by calculation (electronic energies, gas phase; relative to separate molecules; products in contact)

C=C/C=C\[O:3]C.FC(F)(F)O[CH2:1][Cl:2]>>C=C/C=C\[O+:3](C)[CH2:1]OC(F)(F)F.[Cl-:2]
broken C1–Cl2; formed C1–O3
barrier 2.38 ± 0.04 eV   ΔE 1.57 ± 0.04 eV

CO/[CH:3]=C\C=[CH2:2].FC(F)(F)O[CH2:1]Cl>>CO[CH2:3]/C=C\[CH2:2][CH:1](Cl)OC(F)(F)F
broken C1–H4; formed C1–C2, H4–C3
barrier 2.58 ± 0.10 eV   ΔE -0.87 ± 0.04 eV

CO/C=C\[CH:3]=[CH2:2].FC(F)(F)O[CH2:1]Cl>>CO/C=C\[CH2:3][CH2:2][CH:1](Cl)OC(F)(F)F
broken C1–H4; formed C1–C2, H4–C3
barrier 3.58 ± 0.04 eV   ΔE -1.14 ± 0.04 eV

CN(C)[CH2:1]Cl.CO/[CH:3]=C/C=[CH2:2]>>CO[C@H:3](/C=C\[CH3:2])[C@@H:1](Cl)N(C)C
broken C1–H4; formed C1–C3, H4–C2
barrier 2.34 ± 0.03 eV   ΔE -0.72 ± 0.03 eV

CN(CCl)[CH3:1].CO/[CH:3]=C/C=[CH2:2]>>CO[CH:3](/C=C\[CH3:2])[CH2:1]N(C)CCl
broken C1–H4; formed C1–C3, H4–C2
barrier 2.51 ± 0.03 eV   ΔE -0.75 ± 0.03 eV

CN(C)[CH2:1]Cl.CO/C=C/[CH:3]=[CH2:2]>>CO/C=C/[C@@H:3]([C@@H:1](Cl)N(C)C)[CH3:2]
broken C1–H4; formed C1–C3, H4–C2
barrier 4.16 ± 0.04 eV   ΔE -0.95 ± 0.03 eV